Isomers, calculated energies in kJ/mol (gas phase, electronic energies; best shapes found; ±3 kJ/mol)

isomer,energy
CC1CN/C1=C/C(C)(C)C,0
CC(N)CC#CC(C)(C)C,9
CC(C#CC(C)(C)C)CN,13
CC(C)(C)/C=C1/CC1CN,45